Lowest calculated barriers found (electronic energies, gas phase; products apart; closed-shell steps only; from a machine-learned potential, ±3 kJ/mol)

Start: CCOC(N)(O)C(C)(C)P
- CCOC(=O)C(C)(C)P.N: barrier 156 kJ/mol, ΔE = -25 kJ/mol  (loss of ammonia)
- CCOC(=N)C(C)(C)P.O: barrier 202 kJ/mol, ΔE = 34 kJ/mol  (loss of water)
- CC(C)(P)C(=N)O.CCO: barrier 207 kJ/mol, ΔE = 56 kJ/mol  (loss of ethanol)
- CC(C)(P)C(=O)O.CCN: barrier 290 kJ/mol, ΔE = -18 kJ/mol
- C=C.CC(C)(P)C(N)(O)O: barrier 306 kJ/mol, ΔE = 68 kJ/mol  (loss of ethylene)
- CCOC(O)(NP)C(C)C: barrier 446 kJ/mol, ΔE = -9 kJ/mol
Start: CC(=O)c1ccnc(C(C)=O)n1
- C=C(O)c1nccc(C(C)=O)n1: barrier 295 kJ/mol, ΔE = 18 kJ/mol  ([1,3] hydrogen shift)
- CC(=O)C1=N/C(=C(\C)[O-])[NH+]=C=C1: barrier 373 kJ/mol, ΔE = 164 kJ/mol  ([1,2] hydrogen shift)
- C=C=O.CC(=O)c1ncccn1: barrier 376 kJ/mol, ΔE = 132 kJ/mol  (loss of ketene)